Easiest reactions found, calculated (gas phase, electronic energies; closed-shell steps only; machine-learned potential)

Reactions of C=C(O)C1(ON)CO1
  NOC1=C(O)COC1   barrier 229 ± 9 kJ/mol, ΔE = -52 ± 2 kJ/mol  ([1,3] shift of a group)
  CC(=O)C1(ON)CO1   barrier 259 ± 2 kJ/mol, ΔE = -42 ± 2 kJ/mol  ([1,3] hydrogen shift)
  C=C(O)C(=O)CON   barrier 277 ± 9 kJ/mol, ΔE = -85 ± 2 kJ/mol
  C/C(O)=C(\C=O)ON   barrier 283 ± 9 kJ/mol, ΔE = -95 ± 2 kJ/mol